Loss of water, calculated (gas phase, no zero-point energy; products apart; closed-shell steps only; from a machine-learned potential, ±0.5 kcal/mol)

barrier, reaction energy in kcal/mol
CCCC(N)O | CC/C=C/N.O | 60 | 15
N[C@H](O)C[C@@H]1CO1 | N/C=C/C1CO1.O | 60 | 15
NC(CCC(=O)O)B(O)O | NC(CC=C=O)B(O)O.O | 87 | 39
CO[C@H]1C[C@H]1CC(=O)O | CO[C@H]1C[C@H]1C=C=O.O | 79 | 39
COCC(N)CCO | C=CC(N)COC.O | 75 | 15
NCCCO | C=CCN.O | 73 | 15
CNC1(O)CNC1 | CN=C1CNC1.O | 56 | 11
CCCC(N)O | CC/C=C\N.O | 59 | 15
C/C(F)=N/CCCO | C=CC/N=C(/C)F.O | 76 | 15
O=C(O)C[C@H]1C[C@@H]1B(O)O | O.O=C=C[C@H]1C[C@@H]1B(O)O | 82 | 40